Isomers, calculated energies in kJ/mol (electronic energies, gas phase; best shapes found; ±2 kJ/mol)

isomer,energy
C=C(Br)/C(Br)=C/C,0
CC=C=C(Br)CBr,49
CC(Br)C#CCBr,54
CC1C(Br)=C1CBr,129

isomer,energy
CCC1=NC(=N)OC(Cl)C1,0
CC/C(CC(O)Cl)=N/C#N,27
CC/C(CC(O)Cl)=N\C#N,30
CC[C@]1(N=C=N)C[C@H](Cl)O1,86

isomer,energy
C/N=C1/[C@@H]2C(=O)CC[C@H]12,0
CN[C]C1=CCCC1=O,19
CNC1=C2C(=O)CCC12,93
CNC12C=C1C(=O)CC2,146
C/N=C1/C2=C(O)CCC21,162

isomer,energy
CN1NCCC1=N,0
C=NC1(N)CCN1,29
CN1[N-]CCC1=[NH2+],97
CN1N2CCC12N,143
C[N-]N1CCC1=[NH2+],177